Isomers by computed energy, kJ/mol (electronic energies, gas phase; best shapes found; machine-learned potential, ±2 kJ/mol)

isomer,energy
N/N=C(\N)C(N)C=O,0
N/N=C(/N)C(N)C=O,22
N=CC(O)/C(N)=N\N,36
N=N[C@]1(N)[C@H](N)[C@@H]1O,156

---

isomer,energy
ClC1=CC(Br)CC1,0
ClC1C=C(Br)CC1,6
ClC1(Br)C=CCC1,15
Cl[C@@H]1[C@@H]2CC[C@]12Br,135